Calculated reaction energies (gas phase, no zero-point energy; products apart; closed-shell steps only; from a machine-learned potential, ±3 kJ/mol)

reactant: CC[C@@H:1]([C@@H](C)C(C)(C)Br)[CH2:2][SH:3]
product: CC[C:1](C(C)C(C)(C)Br)=[CH2:2].[SH2:3]
bonds: broken C1-H4, C2-S3; formed S3-H4
reaction energy: 69 kJ/mol